Isomers by computed energy, kcal/mol (gas phase, electronic energies; best shapes found; ±0.6 kcal/mol)

isomer,energy
COS/C(=C/F)CC(C)=O,0.0
COS[C@@]12C[C@]1(C)O[C@@H]2F,24.5
C=C1C[C@@]1(SOC)[C@H](O)F,26.1

isomer,energy
C=C/C(F)=C\C=O,0.0
FC1=CCOC=C1,0.2
FC1=C[C@@H]2O[C@@H]2C1,9.7
F[C@@]12C=CO[C@@H]1C2,14.4

isomer,energy
C=C[C@@H]1S[C@@]1(C)C#N,0.0
C=CC(S)C(=C)C#N,4.7
C=CC1SC(=N)C1=C,10.0
N#C[C@@]12CC[C@@H]1[C@H]2S,13.6
C=CC1SCC1=C=N,29.1
C=CC1SN[C]C1=C,43.6
C=C=C=NC/C=C/S,48.5

isomer,energy
C/C=C(\NC)C(C)=O,0.0
C/C=C(/NC)C(C)=O,2.3
CNC1=C(C)OC1C,28.9
C=C=C(NC)C(C)O,30.9
CCOC(C)=C=NC,34.1

isomer,energy
C=C[SiH2]C#CC(=O)F,0.0
C=[Si](C)C#CC(=O)F,6.7
O=C(F)C#C[SiH]1CC1,8.4
O=C=C=C(F)[SiH]1CC1,26.6
O=C1C(F)=C1[SiH]1CC1,36.0
OC(F)=C=C=[Si]1CC1,57.9

isomer,energy
C/C(S)=C(\Br)NC(=O)F,0.0
C/C(SC(=O)F)=C(/N)Br,2.6
CC1=C(Br)NC(O)(F)S1,6.8
C[C@@]1(C(=N)Br)S[C@@]1(O)F,17.4
C/C(OC(F)=S)=C(/N)Br,23.9

isomer,energy
CCB1CCCCC1,0.0
C=CCCCBCC,30.4
CCCCCB1CC1,38.0
CCB=CCCCC,42.5
CC/B=C/CCCC,42.6

isomer,energy
C=CO[Si](C)(C)Cl,0.0
C[Si](C)(Cl)CC=O,13.8
C[Si](C)(Cl)/C=C\O,20.3

isomer,energy
CNNCC(=N)O,0.0
COC(=N)CNN,4.1
COC1(N)CNN1,22.0

isomer,energy
OCCC1N=CCN1,0.0
CNC1CCOC=N1,0.3
N=CC/N=C/CCO,11.9
N=CC/N=C\CCO,16.9
[C-]#[N+]C(CCO)NC,19.2